Computed barriers for different R in [R]COC(=O)OC with methoxymethyl cation (substitution at carbon) (gas phase, no zero-point energy; relative to the pair in contact; products in contact; closed-shell steps only; lowest routes found; ±3 kJ/mol)

R = acetoxy: C=[O+]C.COC(=O)OCOC(C)=O → C=O.CC(=O)OCOC(=O)[O+](C)C

R,barrier / kJ/mol,reaction energy / kJ/mol
isopropenyl,69,+10
dihydroxyboryl,225,+46
methoxycarbonyl,226,+60
silyl,228,+26
cyano,232,+52
chloro,242,+62
fluoro,251,+62
acetoxy,270,+82